Easiest reactions found, calculated (gas phase, no zero-point energy; reactants and products apart; closed-shell steps only; ±0.8 kcal/mol)

Reactant: N#CCCCCOS(=O)(=O)O
Product: N#CCCCCO.O=S(=O)=O
Barrier: 38.1 kcal/mol
Reaction energy: 27.8 kcal/mol

Reactant: N#CCCCCOS(=O)(=O)O
Product: C=CCCC#N.O=S(=O)(O)O
Barrier: 43.8 kcal/mol
Reaction energy: 16.7 kcal/mol

Reactant: N#CCCCCOS(=O)(=O)O
Product: O=S(=O)(O)OCC1CC[C]N1
Barrier: 88.8 kcal/mol
Reaction energy: 38.3 kcal/mol

Reactant: N#CCCCCOS(=O)(=O)O
Product: N=C=CCCCOS(=O)(=O)O
Barrier: 93.5 kcal/mol
Reaction energy: 26.6 kcal/mol

Reactant: N#CCCCCOS(=O)(=O)O
Product: N#CCC1CCOS1(=O)(O)O
Barrier: 94.0 kcal/mol
Reaction energy: 41.8 kcal/mol

Reactant: N#CCCCCOS(=O)(=O)O
Product: N=C1CCCC1OS(=O)(=O)O
Barrier: 97.6 kcal/mol
Reaction energy: -6.6 kcal/mol

Reactant: C/N=C\N(C)C
Product: C.C=N/C=N/C
Barrier: 73.0 kcal/mol
Reaction energy: 9.8 kcal/mol

Reactant: C/N=C/COC.C=P
Product: CO/C=C/N(C)PC
Barrier: 20.3 kcal/mol
Reaction energy: -30.4 kcal/mol

Reactant: C/N=C/COC.C=P
Product: C=PN(C)CCOC
Barrier: 42.3 kcal/mol
Reaction energy: -29.4 kcal/mol

Reactant: C=NCC(=C)C.c1ccoc1
Product: C=N/C=C(/C)CC1CC=CO1
Barrier: 45.0 kcal/mol
Reaction energy: -13.1 kcal/mol

Reactant: C=NCC(=C)C.c1ccoc1
Product: C=NCC(=C)CC1C=COC1
Barrier: 46.7 kcal/mol
Reaction energy: -4.0 kcal/mol

Reactant: C=NCC(=C)C.c1ccoc1
Product: C=C(C)C/N=C/C1C=CCO1
Barrier: 52.7 kcal/mol
Reaction energy: -7.0 kcal/mol